Lowest calculated barriers found (gas phase, electronic energies; relative to separate molecules; closed-shell steps only; machine-learned potential)

Reactant: C#CC(O)NS.O=c1[nH]occ1O
Product: C=C([C@@H]1ONC(=O)C1=O)[C@H](O)NS
Barrier: 28.0 ± 0.9 kcal/mol
Reaction energy: -37.0 ± 0.9 kcal/mol

Reactant: C#CC(O)NS.O=c1[nH]occ1O
Product: O=C1NO[C@@H](/C=C/[C@H](O)NS)C1=O
Barrier: 29.9 ± 0.9 kcal/mol
Reaction energy: -34.6 ± 0.9 kcal/mol

Reactant: C#CC(O)NS.O=c1[nH]occ1O
Product: O=c1[nH]occ1O/C=C/C(O)NS
Barrier: 49.7 ± 0.9 kcal/mol
Reaction energy: -27.7 ± 0.9 kcal/mol

Reactant: C#CC(O)NS.O=c1[nH]occ1O
Product: C=C(Oc1co[nH]c1=O)C(O)NS
Barrier: 51.5 ± 0.9 kcal/mol
Reaction energy: -28.8 ± 0.9 kcal/mol

Reactant: C1C[C@@H]2N[C@@H]2O1.CS/C(P)=C/F
Product: CS/C(=C/F)PNC1CCCO1
Barrier: 57.1 ± 2.2 kcal/mol
Reaction energy: -45.2 ± 0.8 kcal/mol

Reactant: C1C[C@@H]2N[C@@H]2O1.CS/C(P)=C/F
Product: CS[C@H](P)[C@@H](F)[C@]12N[C@H]1CCO2
Barrier: 85.0 ± 0.8 kcal/mol
Reaction energy: -27.5 ± 0.8 kcal/mol

Reactant: CO/C=C(/N)[C@@H]1N[C@@H]1C
Product: C/C=[NH+]/[CH-]/C(N)=C\OC
Barrier: 52.4 ± 0.6 kcal/mol
Reaction energy: +16.6 ± 0.6 kcal/mol

Reactant: CO/C=C(/N)[C@@H]1N[C@@H]1C
Product: C=CN/C=C(\N)COC
Barrier: 57.0 ± 0.6 kcal/mol
Reaction energy: -10.3 ± 0.6 kcal/mol

Reactant: CO/C=C(/N)[C@@H]1N[C@@H]1C
Product: C=CC(N)/C(N)=C\OC
Barrier: 72.2 ± 0.6 kcal/mol
Reaction energy: -5.8 ± 0.6 kcal/mol

Reactant: CO/C=C(/N)[C@@H]1N[C@@H]1C
Product: CO/C=C(/[NH3+])[C-]1NC1C
Barrier: 81.0 ± 0.6 kcal/mol
Reaction energy: +77.1 ± 0.6 kcal/mol

Reactant: Br[C@@H]1[C@@H]2CN[C@H]12.CN(C=O)C=O
Product: CN(C=O)[C@@H](O)N1C[C@H]2[C@@H](Br)[C@H]21
Barrier: 38.5 ± 0.8 kcal/mol
Reaction energy: -4.1 ± 0.8 kcal/mol